Calculated reactions, lowest barriers found (electronic energies, gas phase; reactants and products apart; ±0.7 kcal/mol)

Reactions of Cc1cc(CO)c(N)o1
  C=C1C=C(C)OC1=N.O   barrier 41.3 kcal/mol, energy change 9.3 kcal/mol
  C=C=C/C(CO)=C(/N)O   barrier 69.9 kcal/mol, energy change 32.4 kcal/mol
  CC1=CC(CO)C(=N)O1   barrier 78.9 kcal/mol, energy change 3.4 kcal/mol
  CC=C=C(CO)C(N)=O   barrier 79.5 kcal/mol, energy change 13.5 kcal/mol
  CC1C=C(CO)C(=N)O1   barrier 92.9 kcal/mol, energy change -1.1 kcal/mol

---

Reactions of CCP(O)CS.Cc1c[nH]cn1
  CCP([O-])[n+]1c[nH]cc1C.CS   barrier 51.6 kcal/mol, energy change 4.1 kcal/mol
  CCP(O)[C@@H](S)[C@H]1N=C(C)CN1   barrier 57.7 kcal/mol, energy change 1.6 kcal/mol
  CC1=NC(CCP(O)CS)NC1   barrier 73.9 kcal/mol, energy change 2.0 kcal/mol

---

Reactions of CO[C@@]1(S)CCC2=C[C@H]21
  CO.S=C1CCC2=CC12   barrier 41.0 kcal/mol, energy change 14.1 kcal/mol
  COC1=CCC2=CC21.S   barrier 53.3 kcal/mol, energy change 20.9 kcal/mol
  COC1=C2C=C2CC1.S   barrier 63.5 kcal/mol, energy change 41.8 kcal/mol
  COC(=S)CCC1=CC1   barrier 65.9 kcal/mol, energy change -14.0 kcal/mol
  CCC1=CC1C(=S)OC   barrier 67.2 kcal/mol, energy change -20.5 kcal/mol